Computed reactions, easiest found (electronic energies, gas phase; reactants and products apart; closed-shell steps only)

CCC(Cl)C=O.FCC12C=C1N2

| product | reaction energy (kcal/mol) | barrier (kcal/mol) | kind |
|---|---|---|---|
| CC[C@H](Cl)[C@@H](O)N1C2=C[C@]21CF | -8 ± 1 | 39 ± 1 | addition |

CC1CCOC(=C=CO)CC1

| product | reaction energy (kcal/mol) | barrier (kcal/mol) | kind |
|---|---|---|---|
| CC1CCO/C(=C/C=O)CC1 | -29 ± 1 | 42 ± 1 | [1,3] hydrogen shift |
| C=CC(C)CCC(=O)/C=C/O | -20 ± 1 | 51 ± 1 |  |
| C[C@]12CCO[C@@]1(/C=C/O)CC2 | -14 ± 1 | 61 ± 2 |  |

C#C/C(O)=C/C.C=CC([SiH3])=S

| product | reaction energy (kcal/mol) | barrier (kcal/mol) | kind |
|---|---|---|---|
| C=C[C@]1([SiH3])C=C=C(O)[C@@H](C)S1 | -21 ± 1 | 9 ± 1 | [4+2] cycloaddition |
| C=C[C@]1([SiH3])SC=C=C(O)[C@H]1C | -23 ± 1 | 10 ± 1 | [4+2] cycloaddition |
| C#C[C@](O)(C=C)[C@]([SiH3])(S)C=C | -11 ± 1 | 26 ± 1 | addition |
| C=CC(=[SiH2])SC(=C)/C(O)=C/C | -22 ± 1 | 28 ± 1 | addition |

CNNC(=O)C(O)OC

| product | reaction energy (kcal/mol) | barrier (kcal/mol) | kind |
|---|---|---|---|
| CNNC(=O)C=O.CO | 17 ± 1 | 46 ± 1 | loss of methanol |
| C/N=N/[C@H](O)[C@@H](O)OC | 16 ± 1 | 58 ± 1 |  |
| CNN.COC=O.[C-]#[O+] | 20 ± 1 | 58 ± 1 |  |
| C=N.COC(O)C(=N)O | 12 ± 1 | 61 ± 1 |  |
| CNN/C(O)=C(\O)OC | 28 ± 1 | 77 ± 1 | [1,3] hydrogen shift |
| C=N.COC(O)C(N)=O | -4 ± 1 | 85 ± 1 |  |
| CNN=C=O.CO.[CH]O | 104 ± 1 | 96 ± 1 |  |

[O-]c1n[s+]oc1O

| product | reaction energy (kcal/mol) | barrier (kcal/mol) | kind |
|---|---|---|---|
| O=c1osnc1O | -22 ± 1 | 4 ± 1 | [1,4] hydrogen shift |
| O=C(O)C(=O)N=S | 2 ± 2 | 13 ± 2 | ring opening |

CCOC1C=C1

| product | reaction energy (kcal/mol) | barrier (kcal/mol) | kind |
|---|---|---|---|
| C1=CC1.CC=O | 9 ± 1 | 44 ± 1 | loss of acetaldehyde |
| C=C[CH-]/[O+]=C\C | 6 ± 1 | 66 ± 1 |  |
| C=C.OC1C=C1 | 18 ± 1 | 71 ± 1 | loss of ethylene |